Calculated reaction energies (gas phase, no zero-point energy; products apart; ±0.6 kcal/mol)

{
 "reactant": "CC(C)(CN)C1=CN1",
 "reactions_kcal_mol": [
  {
   "product": "CC1(C)C(=N)CC1N",
   "reaction_energy": -53.3
  },
  {
   "product": "C=N.CC(C)=C1CN1",
   "reaction_energy": -4.9
  },
  {
   "product": "C[C@H]1C(=N)[C@@]1(C)CN",
   "reaction_energy": -33.5
  },
  {
   "product": "CC(C)(CN)C1=NC1",
   "reaction_energy": -33.9,
   "type": "[1,3] hydrogen shift"
  }
 ]
}

{
 "reactant": "C/C=N/C(C)(C=N)CC",
 "reactions_kcal_mol": [
  {
   "product": "C=CN1[C@H](N)[C@]1(C)CC",
   "reaction_energy": 16.6
  },
  {
   "product": "C/C=N/C(C)=C/N.C=C",
   "reaction_energy": 26.2,
   "type": "loss of ethylene"
  },
  {
   "product": "C=CNC(C)(C=N)CC",
   "reaction_energy": 4.5,
   "type": "[1,3] hydrogen shift"
  }
 ]
}